Isomers by computed energy, kJ/mol (gas phase, no zero-point energy; best shapes found; ±3 kJ/mol)

isomer,energy
CCC1=NCSC1(N)[SiH3],0
C=N/C(CC)=C(/N)S[SiH3],32
CC/C(=N/CS)C(N)=[SiH2],169
CCC1=NCSC1([NH3+])[SiH2-],196
CC/C(=N/C[S-])C(=[NH2+])[SiH3],202